Computed reactions and their energies (gas phase, no zero-point energy; products apart, ions in contact; closed-shell steps only; ±0.6 kcal/mol)

Start: C=C(C)C(=C=NO)CN
- CC1=C(CN)/C(=N\O)C1: reaction energy -10.4 kcal/mol
- CC(C)=C(C#[N+][O-])CN: reaction energy -8.8 kcal/mol

* * *

Start: CC(=O)OC(=O)C[S+](C)O[N+](=O)[O-]
- C/[S+]=C/C(=O)OC(C)=O.O=[N+]([O-])O: reaction energy -3.0 kcal/mol

* * *

Start: NOC[C@@](N)(O)[C@@H](F)S
- F.NOCC(N)(O)C=S: reaction energy 13.1 kcal/mol
- N=C(CON)C(F)S.O: reaction energy 14.9 kcal/mol

* * *

Start: CCC(O)(F)C#N
- CCC(=O)C#N.F: reaction energy 8.8 kcal/mol
- CCC(=O)F.[C-]#[NH+]: reaction energy 17.8 kcal/mol
- C/C=C(\O)C#N.F: reaction energy 14.3 kcal/mol
- C=C.N=C=C(O)F: reaction energy 68.2 kcal/mol
- C/C=C(/F)C#N.O: reaction energy 19.1 kcal/mol
- C/C=C(\F)C#N.O: reaction energy 18.9 kcal/mol
- CC.N#CC(=O)F: reaction energy 15.0 kcal/mol

* * *

Start: O[C@@H]1C[C@@H]2COC2=NO1
- O=CCC1CO/C1=N/O: reaction energy -2.7 kcal/mol
- O=CCC1CO/C1=[NH+]/[O-]: reaction energy 13.8 kcal/mol
- O=CC[C@@H]1CO[C@H]1N=O: reaction energy 19.1 kcal/mol
- C1=CC2COC2=NO1.O: reaction energy 17.1 kcal/mol
- CC1CO/C1=N/OC=O: reaction energy -9.7 kcal/mol
- O=N[C@@H]1OC[C@H]1/C=C/O: reaction energy 27.1 kcal/mol

* * *

Start: CC(=O)[C@@H](CO)[C@@H](C)N
- C/C(O)=C\CO.CC=N: reaction energy 34.5 kcal/mol
- C=C(O)[C@@H](CO)[C@@H](C)N: reaction energy 13.8 kcal/mol
- C.C[C@@H](N)[C@@H]1COC1=O: reaction energy 12.3 kcal/mol